Calculated barriers (gas phase, no zero-point energy; relative to separate molecules; machine-learned potential)

Start: C=CC(=C)C.FC(F)(F)c1ccccn1

| product | barrier (kcal/mol) | kind |
|---|---|---|
| C=C(C)[C@@H]1C[C@H]2C=CN1C(C(F)(F)F)=C2 | 42 ± 1 | [4+2] cycloaddition |
| C=C=C(C)CC1(C(F)(F)F)CC=CC=N1 | 58 ± 1 | addition |

Start: CS.Oc1ccccn1

| product | barrier (kcal/mol) | kind |
|---|---|---|
| CSC1(O)C=CCC=N1 | 45 ± 1 | addition |
| CSC1C=CCN=C1O | 48 ± 1 | addition |
| CSC1(O)CC=CC=N1 | 55 ± 2 | addition |
| CSC1C=C(O)N=CC1 | 56 ± 1 | addition |
| OC1(CS)C=CCC=N1 | 68 ± 1 | addition |
| OC1=NC(CS)C=CC1 | 69 ± 1 | addition |

Start: CS.OB(O)c1ccccn1

| product | barrier (kcal/mol) | kind |
|---|---|---|
| CSC1C=CCC(B(O)O)=N1 | 42 ± 1 | addition |
| CSC1C=CCN=C1B(O)O | 45 ± 1 | addition |
| CSC1C=C(B(O)O)N=CC1 | 56 ± 1 | addition |
| CS[C@@H]1C=CC=N[C@H]1B(O)O | 58 ± 1 | addition |
| CSN1CC=CC=C1B(O)O | 63 ± 2 | addition |
| CSN1C=CCC=C1B(O)O | 64 ± 1 | addition |